Easiest reactions found, calculated (electronic energies, gas phase; relative to separate molecules; ±4 kJ/mol)

# CC1C=CC1=N.CNC1=C(N)C1
  C/N=C1\C[C@]1(N)[C@H]1CC(=N)[C@@H]1C   Ea = 66 kJ/mol, energy change -187 kJ/mol  (addition)
  CN[C@]1([C@@H]2C[C@@H](C)C2=N)CC1=N   Ea = 114 kJ/mol, energy change -168 kJ/mol  (addition)
  CNC1=C(N[C@H]2CC(=N)[C@@H]2C)C1   Ea = 286 kJ/mol, energy change -95 kJ/mol  (addition)